Isomers by computed energy, kJ/mol (gas phase, no zero-point energy; best shapes found; ±2 kJ/mol)

N[C@H]1CC[C@@H](CS)O1  0
NCCCC(=O)CS  1
SCC1CCCNO1  145
ONCC/C=C\CS  214

---

CC(N)/C=C\C=O  0
CC(=N)/C=C\CO  2
CNC1C=CCO1  31
CC1C=CCON1  135
C=CCC(C)N=O  188

---

CC/N=C(/C)NC(C)O  0
C[C@H](O)N[C@]1(C)N[C@H]1C  64
C=CC(C)(N)N(O)CC  174
CCN(O)[C@]1(C)N[C@H]1C  208

---

CC#C[C@](C)(N)[C@@H](C)CC  0
C/C=C1/N[C@]1(C)[C@@H](C)CC  26
CC[C@@H]1C[C@H](C)[C-]2[NH2+][C@@]21C  131